Calculated start, saddle point and product (gas phase, no zero-point energy; ±0.6 kcal/mol)

C[C@H]1CS[Si@@H](C)C1 → C=C(C)C[SiH](C)S

19
reactant, positions in Å
C -0.661 0.183 2.444
C -0.499 0.621 0.994
C 0.869 1.261 0.773
S 1.125 1.685 -0.993
Si -0.106 0.077 -1.677
C 0.817 -1.177 -2.694
C -0.659 -0.542 0.006
H -1.648 -0.246 2.612
H -0.536 1.024 3.126
H 0.083 -0.575 2.698
H -1.254 1.377 0.762
H 0.972 2.185 1.339
H 1.658 0.577 1.089
H -1.230 0.601 -2.484
H 1.634 -1.615 -2.122
H 0.150 -1.979 -3.017
H 1.238 -0.714 -3.586
H -0.004 -1.365 0.312
H -1.680 -0.926 0.003

19
transition state, 76.0 kcal/mol above the reactant
C -1.051 0.108 2.380
C -0.210 0.374 1.131
C 1.234 0.265 1.404
S 0.087 2.321 -1.511
Si -0.342 0.249 -1.747
C 1.095 -0.475 -2.694
C -0.640 -0.510 -0.051
H -2.101 0.317 2.181
H -0.729 0.737 3.211
H -0.961 -0.935 2.686
H -0.398 1.430 0.835
H 1.650 0.705 2.300
H 1.923 -0.119 0.664
H -1.569 0.075 -2.554
H 2.039 -0.337 -2.168
H 0.930 -1.545 -2.834
H 1.177 -0.016 -3.679
H -0.151 -1.486 0.021
H -1.714 -0.701 0.015

19
product, +13.4 kcal/mol relative to the reactant
C -0.744 0.447 2.181
C 0.035 -0.344 1.172
C 1.358 -0.507 1.271
S -1.089 2.175 -1.136
Si -0.658 0.115 -1.522
C 1.022 -0.064 -2.297
C -0.764 -0.927 0.037
H -1.329 1.228 1.693
H -0.090 0.906 2.919
H -1.450 -0.205 2.700
H -0.032 2.335 -0.325
H 1.915 -0.063 2.084
H 1.910 -1.098 0.552
H -1.719 -0.289 -2.467
H 1.797 0.281 -1.613
H 1.226 -1.107 -2.545
H 1.086 0.527 -3.211
H -0.391 -1.920 -0.227
H -1.812 -1.036 0.321

Bond lengths, start to saddle to product (Å; atoms in order): C2–H11 1.09, 1.11, 3.07; C3–S4 1.83, 3.75, 4.36; S4–H11 2.97, 2.56, 1.34


CN[C@@]1(Cl)OCO[C@@H]1SC → C/N=C1/OCOC1SC.Cl (loss of hydrogen chloride)

20
reactant, positions in Å
C -1.617 -0.431 -1.957
N -0.184 -0.183 -2.029
C 0.560 -0.543 -0.902
Cl 0.406 -2.382 -0.530
O 1.898 -0.304 -1.127
C 2.450 -0.072 0.153
O 1.503 0.719 0.822
C 0.229 0.280 0.373
S -0.714 -0.588 1.633
C -0.993 0.850 2.686
H -2.072 -0.064 -2.873
H -1.860 -1.487 -1.824
H -2.040 0.123 -1.120
H 0.231 -0.605 -2.850
H 2.603 -1.024 0.668
H 3.372 0.487 0.040
H -0.328 1.167 0.071
H -1.563 1.615 2.163
H -0.046 1.257 3.030
H -1.568 0.504 3.542

20
transition state, 15.0 kcal/mol above the reactant
C -1.634 -0.352 -1.879
N -0.181 -0.385 -1.984
C 0.601 -0.022 -1.031
Cl 0.352 -2.981 -0.996
O 1.885 -0.214 -1.116
C 2.423 0.077 0.200
O 1.551 1.033 0.723
C 0.264 0.629 0.285
S -0.561 -0.567 1.365
C -0.970 0.632 2.655
H -2.046 -0.212 -2.872
H -1.954 -1.303 -1.457
H -1.943 0.468 -1.239
H 0.198 -1.203 -2.480
H 2.408 -0.861 0.753
H 3.412 0.501 0.079
H -0.350 1.522 0.181
H -1.649 1.397 2.281
H -0.071 1.085 3.060
H -1.470 0.070 3.441

20
product, +0.6 kcal/mol relative to the reactant
C -1.639 -0.559 -1.729
N -0.219 -0.851 -1.664
C 0.492 -0.319 -0.773
Cl 0.656 -2.966 -3.755
O 1.820 -0.558 -0.713
C 2.328 0.110 0.436
O 1.424 1.150 0.710
C 0.158 0.636 0.359
S -0.652 -0.292 1.686
C -0.872 1.083 2.831
H -1.867 -0.171 -2.720
H -2.192 -1.488 -1.603
H -1.981 0.150 -0.974
H 0.371 -2.048 -2.854
H 2.377 -0.598 1.265
H 3.298 0.534 0.200
H -0.467 1.472 0.053
H -1.539 1.831 2.407
H 0.088 1.528 3.073
H -1.320 0.673 3.733

Changing bonds at start, saddle and product (Å; atoms numbered as listed): N2–H14 1.01, 1.03, 1.79; C3–Cl4 1.88, 2.97, 3.99; Cl4–H14 2.93, 2.32, 1.32


CC/C(C)=C/CC1CCO1 → C=CC/C=C(\C)CC.C=O (retro-[2+2] cycloaddition)

26
reactant, positions in Å
C 3.454 1.050 1.434
C 2.435 1.304 0.324
C 1.043 0.848 0.676
C 0.415 1.548 1.847
C 0.459 -0.127 -0.031
C -0.911 -0.704 0.156
C -1.747 -0.552 -1.094
C -3.063 -1.335 -1.193
C -2.480 -1.870 -2.505
O -1.193 -1.281 -2.219
H 4.450 1.362 1.122
H 3.206 1.598 2.341
H 3.492 -0.011 1.681
H 2.413 2.376 0.102
H 2.755 0.798 -0.587
H 0.474 2.630 1.716
H -0.629 1.282 1.988
H 0.945 1.311 2.771
H 1.015 -0.555 -0.858
H -0.837 -1.773 0.377
H -1.443 -0.235 0.984
H -1.851 0.506 -1.352
H -3.976 -0.752 -1.266
H -3.164 -2.093 -0.421
H -2.921 -1.434 -3.404
H -2.412 -2.950 -2.619

26
transition state, 62.6 kcal/mol above the reactant
C 3.394 1.205 1.277
C 2.313 1.427 0.219
C 0.959 0.925 0.643
C 0.367 1.608 1.843
C 0.378 -0.073 -0.031
C -0.947 -0.707 0.252
C -1.933 -0.550 -0.836
C -3.032 -1.409 -1.015
C -2.062 -2.036 -2.421
O -0.808 -1.966 -2.052
H 4.362 1.547 0.916
H 3.174 1.748 2.195
H 3.477 0.146 1.522
H 2.245 2.497 0.001
H 2.602 0.930 -0.708
H 0.433 2.692 1.727
H -0.676 1.353 2.008
H 0.919 1.353 2.749
H 0.885 -0.498 -0.891
H -0.841 -1.781 0.427
H -1.429 -0.294 1.147
H -1.851 0.331 -1.463
H -3.939 -1.009 -1.450
H -3.159 -2.194 -0.280
H -2.438 -1.283 -3.125
H -2.467 -3.027 -2.684

26
product, +9.4 kcal/mol relative to the reactant
C 3.193 1.183 0.902
C 2.005 1.239 -0.056
C 0.697 0.882 0.602
C 0.203 1.854 1.634
C 0.065 -0.247 0.262
C -1.234 -0.766 0.817
C -2.373 -0.557 -0.140
C -3.114 -1.535 -0.661
C -0.720 -1.834 -2.829
O 0.059 -2.610 -2.334
H 4.121 1.423 0.385
H 3.080 1.888 1.725
H 3.288 0.184 1.327
H 1.930 2.247 -0.476
H 2.179 0.557 -0.888
H 0.222 2.869 1.233
H -0.811 1.641 1.961
H 0.847 1.850 2.517
H 0.519 -0.872 -0.501
H -1.137 -1.834 1.023
H -1.469 -0.277 1.762
H -2.581 0.472 -0.413
H -3.929 -1.326 -1.340
H -2.926 -2.571 -0.410
H -0.610 -0.746 -2.705
H -1.578 -2.177 -3.427

Bond lengths, start to saddle to product (Å; atoms in order): C7–O10 1.45, 2.18, 3.87; C8–C9 1.53, 1.82, 3.24